Loss of fluoromethane: 4 computed examples (electronic energies, gas phase; products apart; closed-shell steps only)

barrier, reaction energy in kJ/mol
- CONC(F)(Br)OC → CF.CONC(=O)Br: 320 ± 2, -4 ± 2
- CCC(S)(CF)C1=CCN1 → CCC(=S)C1=CCN1.CF: 326 ± 9, 77 ± 3
- C=C(N)NCCF → C=NC(=C)N.CF: 368 ± 9, 109 ± 2
- CC(CCCF)PCO → C=CC(C)PCO.CF: 396 ± 3, 111 ± 3